[1,3] hydrogen shift, calculated (gas phase, electronic energies; closed-shell steps only; ±0.6 kcal/mol)

barrier, reaction energy in kcal/mol
- NBCC(N)=O → N=C(O)CBN: 45, 13
- NC(=O)CBC1CCC1 → N=C(O)CBC1CCC1: 45, 12
- BC[N+](=O)[O-] → B/C=[N+](/[O-])O: 46, 5
- CC(=O)NC(CS)N=O → C/C(O)=N\C(CS)N=O: 47, 12
- CS(=O)CC(C=O)N=O → C[S+](O)[CH-]C(C=O)N=O: 51, 25
- C#CCCC(N=O)S(C)=O → C#CCC/C(=N/O)S(C)=O: 59, -18
- CCC(CC)=C(C)NS → CCC(CC)/C(C)=N/S: 61, -9
- CC#CC(CCl)N=O → CC#C/C(CCl)=N/O: 62, -17
- CC(CCl)N=O → C/C(CCl)=N/O: 64, -17
- CC#CCC(N=O)OC → CC#CC/C(=N\O)OC: 64, -21
- CCC(=O)[SiH](N)OC(C)C → C/C=C(/O)[SiH](N)OC(C)C: 68, 5
- NC/C=C1/CCSC1 → [NH3+]C/[C-]=C1/CCSC1: 69, 68
- CC(=O)CC(CCCO)N=O → C=C(O)CC(CCCO)N=O: 72, 13
- COC(=O)CC(N=O)OC(C)=O → C=C(O)OC(CC(=O)OC)N=O: 76, 27
- CBc1ccc(N)cc1 → CBC1=CCC(=N)C=C1: 80, 29